Lowest calculated barriers found (gas phase, no zero-point energy; reactants and products apart)

Reactant: CC(N)(Cl)/C(C#N)=C/O
Product: CC(=N)/C(C#N)=C/O.Cl
Barrier: 22.4 ± 0.7 kcal/mol
Reaction energy: 12.4 ± 0.6 kcal/mol

Reactant: CC(N)(Cl)/C(C#N)=C/O
Product: CC(N)(Cl)C(=C=N)C=O
Barrier: 42.9 ± 0.7 kcal/mol
Reaction energy: 17.6 ± 0.6 kcal/mol

Reactant: CC(N)(Cl)/C(C#N)=C/O
Product: CC(=N)Cl.N=C=C=CO
Barrier: 71.8 ± 0.6 kcal/mol
Reaction energy: 55.7 ± 0.6 kcal/mol

Reactant: CC1=C(Cl)SC1.S=C1C=CCO1
Product: C[C@]1([C@H]2C=C([S-])OC2)C[S+]=C1Cl
Barrier: 27.6 ± 2.2 kcal/mol
Reaction energy: 24.1 ± 2.2 kcal/mol

Reactant: CC1=C(Cl)SC1.S=C1C=CCO1
Product: C[C@H]1CS[C@]1(Cl)[C@@H]1C=COC1=S
Barrier: 30.5 ± 0.8 kcal/mol
Reaction energy: -21.2 ± 0.8 kcal/mol

Reactant: CC1=C(Cl)SC1.S=C1C=CCO1
Product: CC1=CS[C@]1(Cl)[C@@H]1COC(=S)C1
Barrier: 36.0 ± 0.8 kcal/mol
Reaction energy: -20.8 ± 0.8 kcal/mol

Reactant: CC1=C(Cl)SC1.S=C1C=CCO1
Product: C[C@]12CS[C@@]1(Cl)[C@@H]1C=C(OC1)S2
Barrier: 37.8 ± 0.8 kcal/mol
Reaction energy: 11.9 ± 0.9 kcal/mol

Reactant: CC1=C(Cl)SC1.S=C1C=CCO1
Product: C=C1CS[C@]1(Cl)S[C@H]1C=CCO1
Barrier: 40.2 ± 0.8 kcal/mol
Reaction energy: 0.5 ± 0.8 kcal/mol

Reactant: CC1=C(Cl)SC1.S=C1C=CCO1
Product: C=C1CS[C@]1(Cl)[C@@]1(S)C=CCO1
Barrier: 40.6 ± 0.9 kcal/mol
Reaction energy: -4.4 ± 0.8 kcal/mol